Calculated reaction energies (gas phase, electronic energies; relative to separate molecules; products apart, ions in contact; closed-shell steps only; ±0.6 kcal/mol)

OCC1=C[S:1][CH:2](Br)S1>>OCC(=C/[S-:1])/[S+]=[CH:2]/Br
broken S1–C2
ΔE 44 kcal/mol

OC[C:1]1=C[S:2][CH:3](Br)S1>>OC[C@@:1]1(C=[S:2])S[C@H:3]1Br
broken S2–C3; formed C1–C3
ΔE 19 kcal/mol

BrC1S[C:3]([CH2:2][OH:1])=[CH:4]S1>>Br[C@H]1S[C@H:3]([CH:2]=[O:1])[CH2:4]S1
broken O1–H5, C2–H6; formed C3–H6, C4–H5
ΔE -6 kcal/mol

OC[C:1]1=CS[CH:2](Br)S1>>OC[CH:1]1C=[S+][C-:2](Br)S1
broken C2–H3; formed C1–H3
ΔE 38 kcal/mol

BrC1SC=[C:3]([CH2:2][OH:1])S1>>BrC1SC=[CH:3]S1.[O:1]=[CH2:2]
broken O1–H4, C2–C3; formed C3–H4
ΔE 20 kcal/mol

CS[C@H]1OCO[C:1](=[O:2])[C@@]1(Cl)[SH:3]>>CS[C@H]1OCO[C@:1]2([OH:2])[C@@]1(Cl)[S:3]2
broken S3–H4; formed C1–S3, O2–H4
ΔE 14 kcal/mol

CS[C@H]1OC[O:1][C:2](=O)[C@@]1(Cl)[SH:3]>>CS[C@@H](OC[OH:1])[C@@]1(Cl)[C:2](=O)[S:3]1
broken O1–C2, S3–H4; formed O1–H4, C2–S3
ΔE 24 kcal/mol

CS[C@H]1OCOC(=O)[C@:1]1([SH:2])[Cl:3]>>CSC1OCOC(=O)[C:1]1=[S:2].[ClH:3]
broken C1–Cl3, S2–H4; formed Cl3–H4
ΔE 13 kcal/mol

CS[C@H:1]1OCOC(=O)[C@:2]1(S)[Cl:3]>>CS[C:1]1=[C:2](S)C(=O)OCO1.[ClH:3]
broken C1–H4, C2–Cl3; formed Cl3–H4
ΔE 0 kcal/mol

CS[C@H]1O[CH2:1][O:2][C:3](=O)[C@]1(S)Cl>>CS[C@@H](O[CH:1]=[O:2])[C@@](S)(Cl)[CH:3]=O
broken C1–H4, O2–C3; formed C3–H4
ΔE 3 kcal/mol

CC(P(C)F)[NH2:1].O=[C:2]1CC2=[C:3]1OO2>>CC(P(C)F)[NH:1][C:2](=O)CC1=[CH:3]OO1
broken N1–H4, C2–C3; formed N1–C2, H4–C3
ΔE -87 kcal/mol

O=[C:1]1[CH2:2][C:3]2(CC2)[CH2:4]1>>C1C[C:3]1=[CH2:4].O=[C:1]=[CH2:2]
broken C1–C4, C2–C3
ΔE 34 kcal/mol

C1[C:2](=[O:1])C[C:3]12C[CH2:4]2>>C1[C@@:3]23C[C@:2]2(C3)[O:1][CH2:4]1
broken C3–C4; formed O1–C4, C2–C3
ΔE 28 kcal/mol

O=[C:1]1[CH2:2]C2(CC2)[CH2:3]1>>O=[CH:1][CH:2]1C2(CC2)[CH2:3]1
broken C1–C3, C2–H4; formed C1–H4, C2–C3
ΔE 11 kcal/mol

C1CC12CC(=[O:1])[CH2:2]2>>C1CC12CC([OH:1])=[CH:2]2
broken C2–H3; formed O1–H3
ΔE 15 kcal/mol

C[C@@H]1[SiH2][C@@H:3](C#[N:4])[S:2]C(CN)=[CH:1]1>>C[C@@H]1[SiH2][CH:3]=C=[N:4][C@@H:1]1C(CN)=[S:2]
broken S2–C3; formed C1–N4
ΔE 40 kcal/mol

C[C@@H:1]1C=C([CH2:2][NH2:3])S[C@@H](C#N)[SiH2]1>>C[C:1]1=CC(=[CH2:2])SC(C#N)[SiH2]1.[NH3:3]
broken C1–H4, C2–N3; formed N3–H4
ΔE 9 kcal/mol

C[C@@H:1]1C=[C:2](CN)S[C@@H:3](C#N)[SiH2:4]1>>C/[CH:1]=C/[CH:2](CN)S[C:3](C#N)=[SiH2:4]
broken C1–Si4, C3–H5; formed C2–H5
ΔE 39 kcal/mol

C[C@@H]1C=C(CN)S[C@@H:1]([C:2]#[N:3])[SiH2]1>>C[C@@H]1C=C(CN)S[C@@:1]2([SiH2]1)[CH:2]=[N:3]2
broken C1–H4; formed C1–N3, C2–H4
ΔE 43 kcal/mol

N#C[CH2:2][CH:1](N)C=[N+]([O-])[O-]>>N#C[CH2-:2].N/[CH:1]=C\[N+](=O)[O-]
broken C1–C2
ΔE 17 kcal/mol

N#CC[CH:1](N)[CH:2]=[N+:3]([O-])[O-]>>N#CC[C:1](N)=[CH2:2].O=[N:3][O-]
broken C1–H4, C2–N3; formed C2–H4
ΔE -10 kcal/mol